Isomers by computed energy, kcal/mol (electronic energies, gas phase; best shapes found; ±0.6 kcal/mol)

isomer,energy
CCC(C)(C)C(=O)F,0.0
C[C@@H]1C(C)(C)[C@@]1(O)F,31.4
CC[C@@]1(C)C[C@]1(O)F,32.5

isomer,energy
CCC1=CC[C@@H](O)[C@@]1(C)O,0.0
C/C=C(/CC)C(C)(O)C=O,14.1
CCC1(CC)OC1(C)C=O,20.1
C/C=C(/CC)[C@@]1(C)O[C@@H]1O,26.0
C=C[C@@]1(CC)[C@@H](O)[C@]1(C)O,32.6

isomer,energy
O=C=CC1=C[SiH2]1,0.0
O=C=C=C=C[SiH3],2.8
O=CC#CC=[SiH2],19.4

isomer,energy
N#C[C@@H]1C=NNC[C@@H]1N,0.0
N=C1N[C@H]2CNN=C[C@@H]12,11.8
C=N/N=C\C(C#N)CN,17.1
CN/N=C\C(C#N)C=N,18.6
N#C/C=C/NNCC=N,21.9
N=C1[C@@H]2C=NN1C[C@@H]2N,22.2
[C-]#[N+]NCC(N)CC#N,30.1
N#C[C@@H]1[C]NNC[C@@H]1N,39.0
N=C=C/C=N\NCC=N,39.0
N=C=C/C=N\N/C=C/N,41.6

isomer,energy
C=C(OC)C(=N)F,0.0
COC1=C(F)NC1,30.7
CO[C@@]12CN1[C@@H]2F,41.2
COC1[CH-][NH+]=C1F,64.5

isomer,energy
CCC(C)(S)/C(CSC)=N/S,0.0
CC/C(C)=C(/CS)N(S)SC,18.2
C=C(N(S)SC)C(C)(S)CC,20.3

isomer,energy
CN1C[C@@H]2CS[C@H]1C2,0.0
CSCC1CC=NC1,4.3
CN1[C]CC(CS)C1,38.1
C=NCC1C[CH-][SH+]C1,68.5

isomer,energy
NC#CC1=CCC(Cl)C1,0.0
C=C=C(C#CN)CCCl,31.6
CC1=C(CCCl)C1=C=N,44.8

isomer,energy
C=C1OC(C)(O)N=C1O,0.0
C=CC(=O)N(O)C(C)=O,30.4
C=C=C(O)N(O)C(C)=O,68.1

isomer,energy
C/C=C(\C)C(=O)C=N,0.0
C/C=C(\C)C1=CNO1,58.2
C/C=C(\C)C1[C]NO1,89.3